Computed reactions and their energies (gas phase, electronic energies; products apart; closed-shell steps only; ±0.6 kcal/mol)

Reactions of B[C@@H](C)[C@@](O)(CC)CF
- C[BH2-]C(CC)C(=[OH+])CF: energy change +13 kcal/mol
- BC(C)/C(=C\F)CC.O: energy change +16 kcal/mol  (loss of water)
- BCC.CCC(=O)CF: energy change +15 kcal/mol
- BC(C)C(=O)CC.CF: energy change +14 kcal/mol  (loss of fluoromethane)